Reactions found by calculation (electronic energies, gas phase; reactants and products apart; closed-shell steps only)

CC(C)[CH2:2][CH:1]=N.C[OH:3]>>CC(C)[CH3:2].C[O:3][CH:1]=N
broken C1-C2, O3-H4; formed C1-O3, C2-H4
barrier 356 ± 2 kJ/mol   ΔE -28 ± 2 kJ/mol

CC(CC=N)[CH3:1].[CH3:2][OH:3]>>CC(CC=N)[CH2:1][CH3:2].[OH2:3]
broken C1-H4, C2-O3; formed C1-C2, H4-O3
barrier 413 ± 9 kJ/mol   ΔE -58 ± 2 kJ/mol

CC(C)[CH2:2][CH:1]=N.C[OH:3]>>CC(C)[CH2:2][O:3]C.N=[CH2:1]
broken C1-C2, O3-H4; formed C1-H4, C2-O3
barrier 462 ± 2 kJ/mol   ΔE +50 ± 2 kJ/mol

C=NS[C:1]([BH2-][S+](C)C(OC)[OH:3])=[CH2:2]>>C=NS[CH:1]1[BH2-][S+](C)C(OC)[O:3][CH2:2]1
broken O3-H4; formed C1-H4, C2-O3
barrier 256 ± 4 kJ/mol   ΔE -39 ± 4 kJ/mol

CC(=N)c1c[cH:2]nc[cH:1]1.[CH:3]#[N:4]>>CC(=N)C1=C[C@@H:2]2N=C[C@H:1]1[CH:3]=[N:4]2
formed C1-C3, C2-N4
barrier 169 ± 3 kJ/mol   ΔE +61 ± 3 kJ/mol

CC(c1ccncc1)=[NH:1].[CH:2]#[N:3]>>C/C(c1ccncc1)=[N:1]/[CH:2]=[NH:3]
broken N1-H4; formed N1-C2, H4-N3
barrier 214 ± 3 kJ/mol   ΔE -27 ± 3 kJ/mol

CC(=N)[c:1]1cc[n:2]cc1.[CH:3]#[N:4]>>CC(=N)[C:1]12C=C[N:2](C=C1)[CH:3]=[N:4]2
formed C1-N4, N2-C3
barrier 231 ± 3 kJ/mol   ΔE +155 ± 3 kJ/mol

CC(=N)c1c[cH:1]n[cH:2]c1.[CH:3]#[N:4]>>CC(=N)C1=C[CH:1]([CH:3]=[NH:4])N=[C:2]=C1
broken C2-H5; formed C1-C3, H5-N4
barrier 419 ± 4 kJ/mol   ΔE +262 ± 3 kJ/mol

CC(=N)c1[cH:1]cnc[cH:2]1.[CH:3]#[N:4]>>CC(=N)C1=[C:2]=CN=C[CH:1]1[CH:3]=[NH:4]
broken C2-H5; formed C1-C3, H5-N4
barrier 435 ± 4 kJ/mol   ΔE +261 ± 3 kJ/mol

CS([CH2:1]C(=N)C1CCC1)=[O:2]>>C[S+](/[CH:1]=C(\[NH-])C1CCC1)[OH:2]
broken C1-H3; formed O2-H3
barrier 195 ± 3 kJ/mol   ΔE +87 ± 3 kJ/mol

N=C(CS([CH3:1])=[O:2])C1CCC1>>N=C(C[S+]([CH2-:1])[OH:2])C1CCC1
broken C1-H3; formed O2-H3
barrier 211 ± 3 kJ/mol   ΔE +115 ± 3 kJ/mol

CS(=O)[CH2:1]C(C1CCC1)=[NH:2]>>CS(=O)/[CH:1]=C(\C1CCC1)[NH2:2]
broken C1-H3; formed N2-H3
barrier 256 ± 3 kJ/mol   ΔE +13 ± 3 kJ/mol

CS([CH2:2][C:1](=N)[CH:3]1CCC1)=[O:4]>>C[S+]([CH2-:2])[OH:4].N=[C:1]=[C:3]1CCC1
broken C1-C2, C3-H5; formed O4-H5
barrier 342 ± 3 kJ/mol   ΔE +267 ± 3 kJ/mol

CS(=O)C[C:1](=[NH:2])[CH:3]1CCC1>>C1C[CH2:3]C1.CS(=O)C[C:1]#[N:2]
broken C1-C3, N2-H4; formed C3-H4
barrier 429 ± 3 kJ/mol   ΔE +52 ± 3 kJ/mol

C[CH:3](C(CF)=[S:4])[CH:2]=C=[CH2:1]>>C/[CH:3]=C(/CF)[S:4][CH2:1]C#[CH:2]
broken C2-C3; formed C1-S4
barrier 121 ± 3 kJ/mol   ΔE +20 ± 3 kJ/mol

FCC(=S)[CH:3]([CH:2]=C=[CH2:1])[CH3:4]>>C([CH3:1])#[CH:2].FCC(=S)[CH:3]=[CH2:4]
broken C2-C3, C4-H5; formed C1-H5
barrier 224 ± 3 kJ/mol   ΔE +96 ± 3 kJ/mol

C=C=CC(C)C(=[S:1])[CH2:2]F>>C=C=CC(C)/C([SH:1])=[CH:2]\F
broken C2-H3; formed S1-H3
barrier 241 ± 3 kJ/mol   ΔE +5 ± 3 kJ/mol

CC([CH2:1]C(=N)COC(F)(F)F)=[O:2]>>C/C(=[CH:1]/C(=N)COC(F)(F)F)[OH:2]
broken C1-H3; formed O2-H3
barrier 278 ± 4 kJ/mol   ΔE +26 ± 4 kJ/mol

O=[C:3]([CH2:2]C(COC(F)(F)F)=[NH:1])[CH3:4]>>FC(F)(F)OCC([NH2:1])=[CH2:2].O=[C:3]=[CH2:4]
broken C2-C3, C4-H5; formed N1-H5
barrier 288 ± 4 kJ/mol   ΔE +131 ± 4 kJ/mol

N=C(COC(F)(F)F)CC([CH3:1])=[O:2]>>N=C(COC(F)(F)F)CC(=[CH2:1])[OH:2]
broken C1-H3; formed O2-H3
barrier 295 ± 4 kJ/mol   ΔE +38 ± 4 kJ/mol

O=[C:2](CC(COC(F)(F)F)=[NH:1])[CH3:3]>>O=[C:2]1CC(COC(F)(F)F)=[N:1]1.[CH4:3]
broken N1-H4, C2-C3; formed N1-C2, C3-H4
barrier 411 ± 4 kJ/mol   ΔE +110 ± 4 kJ/mol

CC(=O)[CH2:3][C:1](COC(F)(F)F)=[NH:2]>>CC(=O)[CH3:3].FC(F)(F)OC[C:1]#[N:2]
broken C1-C3, N2-H4; formed C3-H4
barrier 419 ± 4 kJ/mol   ΔE +51 ± 4 kJ/mol

CC(=O)C[C:1]([CH2:2]OC(F)(F)F)=[NH:3]>>CC(=O)C[C:1]#[N:3].FC(F)(F)O[CH3:2]
broken C1-C2, N3-H4; formed C2-H4
barrier 428 ± 4 kJ/mol   ΔE +32 ± 4 kJ/mol